Calculated reaction path (gas phase, electronic energies; ±5 kJ/mol)

C=C1NC(C)P1C → C=C(/[NH+]=C\C)[P-]C (ring opening)

17
reactant, positions in Å
C 2.55 0.32 -1.08
C 1.43 0.15 -0.37
N 0.59 1.09 0.26
C -0.15 0.21 1.17
C -1.63 0.50 1.29
P 0.47 -1.30 0.22
C -0.78 -1.41 -1.13
H 2.97 1.30 -1.25
H 3.06 -0.54 -1.49
H 0.99 1.95 0.61
H 0.30 0.17 2.17
H -1.79 1.47 1.76
H -2.12 -0.25 1.90
H -2.10 0.52 0.31
H -1.06 -0.44 -1.51
H -1.65 -1.95 -0.77
H -0.34 -2.00 -1.94

17
transition state, 171 kJ/mol above the reactant
C 0.97 0.55 -1.43
C 0.76 0.04 -0.20
N 0.91 0.89 0.98
C -0.22 1.07 1.65
C -1.49 1.47 0.98
P 0.33 -1.54 0.48
C 0.29 -2.56 -1.05
H 1.28 1.57 -1.56
H 0.85 -0.08 -2.30
H 1.74 0.71 1.52
H -0.13 1.23 2.72
H -1.59 2.56 1.01
H -2.35 1.05 1.50
H -1.50 1.15 -0.06
H -0.42 -2.18 -1.79
H 0.02 -3.58 -0.80
H 1.28 -2.58 -1.51

17
product, 160 kJ/mol relative to the reactant
C 1.02 0.49 -1.32
C 0.63 -0.10 -0.16
N 0.81 0.71 1.03
C -0.14 1.34 1.64
C -1.52 1.45 1.13
P 0.07 -1.69 0.36
C 0.29 -2.56 -1.26
H 1.38 1.51 -1.34
H 1.01 -0.07 -2.25
H 1.73 0.69 1.45
H 0.13 1.81 2.58
H -1.79 2.51 1.07
H -2.21 0.99 1.84
H -1.62 0.97 0.17
H -0.38 -2.16 -2.02
H 0.05 -3.62 -1.12
H 1.31 -2.48 -1.62

Bond lengths, start to saddle to product (Å; atoms in order): C4–P6 1.89, 2.91, 3.29